Calculated relative energies of isomers, kcal/mol (gas phase, electronic energies; best shapes found; ±0.7 kcal/mol)

CCC(C)(C(=N)CN)C(=O)Br  0.0
CC[C@@](C)(C(=O)Br)[C@H](N)C=N  1.9
CCC(C)(C(=O)Br)/C(N)=C\N  3.9

BC1=CSC(C=C)=C(C)S1  0.0
BC1=CS/C(=C/C)C(=C)S1  1.0
BC1=CSC2=CCC2(C)S1  6.8
CC1=C=CCC2(C=S)[BH2-][S+]12  30.7